Computed activation energies (electronic energies, gas phase; closed-shell steps only; machine-learned potential)

NCCC1=CCC(P)=CC1
* NCCC1=CC[C@H]2P[C@H]2C1, barrier 53.4 ± 2.1 kcal/mol
* C=C1CC=C(P)CC1.C=N, barrier 55.1 ± 0.7 kcal/mol
* NCC[C@H]1C=C[C@@]2(P)C[C@@H]12, barrier 69.3 ± 0.7 kcal/mol
* NCCC1=CCC(=P)CC1, barrier 69.7 ± 0.7 kcal/mol  ([1,3] hydrogen shift)


CC=C=C(C)C(C)N=C=O
* C/C=C1/C(=O)N=C(C)C1C, barrier 40.3 ± 2.1 kcal/mol
* C/C=C1\C(=O)N=CC1(C)C, barrier 40.4 ± 0.7 kcal/mol
* C/C=C(C)/C(=C\C)OC#N, barrier 40.6 ± 0.7 kcal/mol  ([3,3] sigmatropic shift)
* CC#CC(C)C(=O)/N=C\C, barrier 41.2 ± 0.7 kcal/mol  ([3,3] sigmatropic shift)
* C=CC(C)=C=CC.N=C=O, barrier 63.1 ± 0.7 kcal/mol  (loss of isocyanic acid)
* C/C=N/C=O.C=C=C=CC, barrier 81.4 ± 0.8 kcal/mol


NC[SH+]CC1CC1
* [NH3+]CSCC1CC1, barrier 17.1 ± 0.5 kcal/mol  ([1,3] hydrogen shift)


C[C@H](F)O[C@@H]1CC[C@H]1F
* C[C@H](F)O[C@H]1C=CC1.F, barrier 69.8 ± 0.6 kcal/mol  (loss of hydrogen fluoride)
* C=C.CC(F)O/C=C\F, barrier 74.9 ± 2.1 kcal/mol  (retro-[2+2] cycloaddition)
* CC(F)O/C=C/CCF, barrier 78.4 ± 0.6 kcal/mol
* C=CF.O[C@@H]1CC[C@H]1F, barrier 79.2 ± 0.6 kcal/mol


N#CC(=C=O)C=N
* N#CC1=CNC1=O, barrier 16.7 ± 0.5 kcal/mol  (ring closure (ring of 4))
* N#CC(=C=N)C=O, barrier 49.5 ± 0.5 kcal/mol  ([1,3] hydrogen shift)
* C#N.N#CC=C=O, barrier 78.7 ± 0.5 kcal/mol  (loss of hydrogen cyanide)
* N=C1N=CC1=C=O, barrier 98.8 ± 0.6 kcal/mol


CC(=O)N(N)C(=N)N
* C/C(O)=N\N.N=C=N, barrier 38.6 ± 0.6 kcal/mol
* C/C(O)=N\N.N#CN, barrier 40.2 ± 0.6 kcal/mol
* C=C(O)N(N)C(=N)N, barrier 74.0 ± 0.6 kcal/mol  ([1,3] hydrogen shift)
* C[C]O.N=NC(=N)N, barrier 87.5 ± 0.6 kcal/mol